Calculated relative energies of isomers, kcal/mol (electronic energies, gas phase; best shapes found)

isomer,energy
C[C@H]1NCC[C@H](N)C1=S,0.0
C=CC(=N)[C@H](S)[C@@H](C)N,9.3 ± 0.6
C=CC(N)/C(S)=C(/C)N,10.8 ± 0.6
C=C[C@H](N)C(=S)[C@@H](C)N,14.3 ± 0.6
CC(N)C(=S)C1(N)CC1,16.0 ± 0.6
C[C@@H](N)C(=S)[C@H]1N[C@H]1C,20.2 ± 0.6

---

isomer,energy
C#CC1CCCOC1=O,0.0
C=CCOc1ccco1,3.0 ± 0.4
C#CCC(=O)OCC=C,14.3 ± 0.4
C#C/C=C(\O)OCC=C,31.3 ± 0.4
C=CCOC1C=C=CO1,74.9 ± 0.4

---

isomer,energy
CC(=O)/C=C/C#N,0.0
C=C(O)/C=C/C#N,7.3 ± 0.5
N#CC1C=C(O)C1,17.9 ± 0.5
N#CCC1CC1=O,26.8 ± 0.5
C=C1OC1C=C=N,58.2 ± 0.5

---

isomer,energy
C=CC(COC)OC(C)=O,0.0
COC/C=C/COC(C)=O,0.9 ± 0.4
C=C1O[C@H](C)[C@H](COC)O1,11.8 ± 0.4
C=CC(COC)OC(=C)O,29.3 ± 0.4

---

isomer,energy
C=C(/C=C/C(C)N=N)CC,0.0
C#CC(CC)CN(N)C=C,25.5 ± 0.7
CCC1=C=CC(C)N(N)C1,31.2 ± 0.7

---

isomer,energy
C=CC=C,0.0
C1=CCC1,11.6 ± 0.2
C=C=CC,12.8 ± 0.2
C=C1CC1,19.9 ± 0.2
C1[C@@H]2C[C@H]12,27.0 ± 0.2
CC1C=C1,34.8 ± 0.2